Partners for O=C(F)COC(F)(F)F: lowest calculated barriers found (electronic energies, gas phase; reactants and products apart; machine-learned potential, ±0.8 kcal/mol)

| partner | products | barrier (kcal/mol) | reaction energy (kcal/mol) |
|---|---|---|---|
| dimethylborane | CB(C)OC(F)COC(F)(F)F | 9.1 | -47.7 |
| borane | BF.O=CCOC(F)(F)F | 14.6 | -37.1 |
| methylborane | CBF.O=CCOC(F)(F)F | 15.1 | -38.5 |
| vinyl alcohol | O=CCC(O)(F)COC(F)(F)F | 16.7 | -20.5 |
| hydroxyborane | OBOC(F)COC(F)(F)F | 16.8 | -45.4 |
| formonitrile oxide | FC(F)(F)OCC1(F)OC=NO1 | 17.8 | -32.6 |
| 1,3-butadiene | FC(F)(F)OCC1(F)CC=CCO1 | 28.3 | -20.3 |
| methyl vinyl ether | COC(F)CC(=O)COC(F)(F)F | 31.0 | -18.3 |
| water | F.O=C(O)COC(F)(F)F | 34.3 | -6.9 |
| isoprene | C=C=C(C)CC(O)(F)COC(F)(F)F | 41.7 | 3.7 |